Computed reactions and their energies (gas phase, electronic energies; relative to separate molecules; from a machine-learned potential, ±4 kJ/mol)

product, reaction energy (kJ/mol)

Reactions of O=CC1OCS1.SC1C=NCO1
S[C@H]1OCN[C@H]1O/C=C1\OCS1	-9
S[C@H]1OC=N[C@@H]1OC[C@H]1OCS1	-77
O[C@H]([C@@H]1N=CO[C@H]1S)[C@@H]1OCS1	-115